Lowest calculated barriers found (gas phase, electronic energies; relative to separate molecules; products apart, ions in contact; closed-shell steps only; machine-learned potential)

Reactions of C=C(C)C(=C)/C=C/C[SiH3]

| product | barrier (kJ/mol) | reaction energy (kJ/mol) | kind |
|---|---|---|---|
| CC1=C(/C=C/C[SiH3])CC1 | 179 ± 3 | 20 ± 3 | ring closure (ring of 4) |
| C=C(C)/C(C)=C\C1C[SiH2]1 | 263 ± 3 | 45 ± 3 |  |
| C=C(C)/C(C)=C/C=C\[SiH3] | 301 ± 3 | -15 ± 3 | [1,5] hydrogen shift |

Reactions of CC#CC(C)(OC)C(C)(C)O

| product | barrier (kJ/mol) | reaction energy (kJ/mol) | kind |
|---|---|---|---|
| CC(C)=O.CC=C=C(C)OC | 215 ± 2 | 45 ± 2 | loss of acetone |
| C=C(C)O.CC=C=C(C)OC | 268 ± 2 | 91 ± 2 |  |
| COC(C)=C=C(C)C(C)(C)O | 272 ± 2 | -9 ± 2 | [1,3] shift of a group |
| C=C(C#CC)C(C)(C)O.CO | 290 ± 2 | 69 ± 2 | loss of methanol |
| C/C=C1/OC(C)(C)C1(C)OC | 328 ± 2 | -24 ± 2 |  |
| C.CC#CC(C)(OC)C(C)=O | 376 ± 2 | 47 ± 2 | loss of methane |

Reactions of CN(N)[PH]#[N+][S-].N[C@H]1C[C@@H]1Br

| product | barrier (kJ/mol) | reaction energy (kJ/mol) | kind |
|---|---|---|---|
| CN(N)PNSN[C@H]1C[C@@H]1Br | 77 ± 9 | -150 ± 9 | addition |
| CN(N)P/N=[SH]/C1(Br)CC1N | 163 ± 9 | -10 ± 9 | addition |

Reactions of CCC(C)(N)SCCl

| product | barrier (kJ/mol) | reaction energy (kJ/mol) | kind |
|---|---|---|---|
| C=C([NH3+])CC.C=S.[Cl-] | 296 ± 2 | 117 ± 2 |  |
| C=C(CC)SCCl.N | 308 ± 2 | 80 ± 2 | loss of ammonia |
| C/C=C(\C)SCCl.N | 319 ± 2 | 71 ± 2 | loss of ammonia |
| C.CCC(=N)SCCl | 358 ± 9 | 52 ± 2 | loss of methane |
| CC.CC(=N)SCCl | 424 ± 2 | 62 ± 2 | loss of ethane |

Reactions of CCC(C)(F)[BH2-]/[O+]=C1/CNC1=S

| product | barrier (kJ/mol) | reaction energy (kJ/mol) | kind |
|---|---|---|---|
| CC[C@](C)(F)[BH2-]O[C@H]1C=[NH+]C1=S | 211 ± 4 | 130 ± 4 | [1,2] hydrogen shift |
| CCC(C)(F)[BH-]1[OH+]C2=C(NC2)S1 | 268 ± 4 | 1 ± 4 |  |

Reactions of BC1=C(C)NCCC1C

| product | barrier (kJ/mol) | reaction energy (kJ/mol) | kind |
|---|---|---|---|
| B/C(=C\C)C(C)=N.C=C | 271 ± 3 | 198 ± 3 | retro-[4+2] cycloaddition |
| B[C@H]1C(C)=NCC[C@@H]1C | 314 ± 3 | 44 ± 3 |  |
| B/C(=C(\C)N=C)C(C)C | 440 ± 3 | 116 ± 3 |  |

Reactions of C[C@H](CN(C)O)[C@H](C)[SiH2]O

| product | barrier (kJ/mol) | reaction energy (kJ/mol) | kind |
|---|---|---|---|
| C.C[C@H](CN=O)[C@H](C)[SiH2]O | 465 ± 3 | 82 ± 3 | loss of methane |

Reactions of C[C@]12CCN(C1)C[C@]2(C)O

| product | barrier (kJ/mol) | reaction energy (kJ/mol) | kind |
|---|---|---|---|
| C=C1CN2CCC1(C)C2.O | 284 ± 3 | 63 ± 3 | loss of water |
| CC(=O)C1(C)CCN(C)C1 | 339 ± 3 | -4 ± 3 |  |
| CC(=O)CN1CCC(C)C1 | 351 ± 3 | 0 ± 3 |  |
| C.CC12CCN(CC1=O)C2 | 374 ± 3 | 31 ± 3 | loss of methane |

Reactions of C=CC(C)(C)N.C=CC(N)OCl

| product | barrier (kJ/mol) | reaction energy (kJ/mol) | kind |
|---|---|---|---|
| CC(C/C=C(/N)OCl)C(C)(C)N | 159 ± 4 | -101 ± 4 | addition |
| CC(C)(N)CCC/C=C(/N)OCl | 170 ± 4 | -105 ± 4 | addition |
| CC(C)=CCC[C@H](N)[C@@H](N)OCl | 251 ± 4 | -113 ± 4 |  |
| C=CC(NCCC(C)(C)N)OCl | 268 ± 4 | -70 ± 4 | addition |
| CC(C)(N)CC/C=C\C(N)OCl | 398 ± 4 | -111 ± 4 | addition |

Reactions of C/N=C(/C)N=N

| product | barrier (kJ/mol) | reaction energy (kJ/mol) | kind |
|---|---|---|---|
| C=N/C(C)=N\N | 153 ± 2 | -24 ± 2 | [1,5] hydrogen shift |
| C/C=N\C.N#N | 261 ± 2 | -201 ± 2 | loss of nitrogen |

Reactions of O=C=C=C1CSN1

| product | barrier (kJ/mol) | reaction energy (kJ/mol) | kind |
|---|---|---|---|
| C=C(C#C[O-])[NH+]=S | 157 ± 9 | 121 ± 9 | ring opening |
| C=S.N=C=C=C=O | 189 ± 9 | 38 ± 2 | retro-[2+2] cycloaddition |
| [O-]C#CC1C[S+]=N1 | 269 ± 3 | 222 ± 9 | [1,2] hydrogen shift |
| OC#CC1=CSN1 | 318 ± 2 | 105 ± 2 | [1,5] hydrogen shift |

Reactions of C=C1O[C@@H]2C[C@@H]2O1

| product | barrier (kJ/mol) | reaction energy (kJ/mol) | kind |
|---|---|---|---|
| C=C=O.C=CC=O | 235 ± 1 | -7 ± 1 | loss of ketene |
| CC(=O)OC1C=C1 | 252 ± 1 | 1 ± 1 |  |
| C=C1OC=C(C)O1 | 277 ± 1 | -73 ± 1 |  |
| C=C(O)OC1C=C1 | 346 ± 1 | 106 ± 1 |  |
| C#CO[C@H]1C[C@H]1O | 377 ± 2 | 169 ± 1 |  |